Isomers, calculated energies in kJ/mol (gas phase, no zero-point energy; best shapes found; ±3 kJ/mol)

FC1=C=CCC2C=CC=CN12  0
FC1=C=CC/C=C/C=C\C=N\1  75
FC1=C=CC[C-]2C=CCC=[N+]12  133